Ring closure (ring of 4), calculated reaction energy (gas phase, electronic energies; machine-learned potential, ±0.6 kcal/mol)

(reaction energy; kcal/mol)
C=C(/C=C(/C)Cl)C(C)C>>CC(C)C1=CC(C)(Cl)C1  4.2
C=CC(F)=C=CC(=C)C>>C=C/C(F)=C1\C=C(C)C1  -5.6
O=NC1=CSSS1>>N1=C2SSSC2O1  4.7
C=C/C(O)=C(\O)C#N>>N#CC1(O)CC=C1O  11.2
C/C(C=C=C=O)=C\S>>CC1=CC(=C=O)C1S  1.3
C=C/C(S)=C/OC>>COC1CC=C1S  10.4